Lowest calculated barriers found (gas phase, no zero-point energy; products apart; closed-shell steps only; machine-learned potential)

reaction, reaction energy, barrier (kcal/mol)
CSCC(C=O)C(=O)O >> CSC/C=C/O.O=C=O  0.8 ± 0.6  26.0 ± 0.6
CSCC(C=O)C(=O)O >> CSCC(C=O)=C(O)O  8.6 ± 0.6  61.8 ± 0.6
CSCC(C=O)C(=O)O >> CSC/C(=C/O)C(=O)O  -5.0 ± 0.6  62.1 ± 0.6
CC(S)C(=O)O >> CC1SC1(O)O  24.0 ± 0.4  38.1 ± 0.4
CC(S)C(=O)O >> CC1SC1=O.O  32.9 ± 0.4  49.5 ± 0.4
CC(S)C(=O)O >> CCS.O=C=O  -5.3 ± 0.4  74.6 ± 0.4
CC(S)C(=O)O >> CC(S)=C(O)O  19.4 ± 0.4  74.9 ± 0.4
CC(S)C(=O)O >> CC(S)=C=O.O  36.5 ± 0.4  78.0 ± 0.4
CC(S)C(=O)O >> OC1(O)CC1S  38.0 ± 0.4  90.4 ± 0.4
CC(=O)NCC(C(=O)O)c1ccc(F)cc1 >> C/C(O)=N\CC(C(=O)O)c1ccc(F)cc1  14.1 ± 1.1  49.9 ± 1.1
CC(=O)NCC(C(=O)O)c1ccc(F)cc1 >> C.O=C=NCC(C(=O)O)c1ccc(F)cc1  18.4 ± 1.1  89.5 ± 1.1
O=C(O)C(CS)c1ccccc1 >> O=C(O)[C@@H]1CS[C@]12C=CC=CC2  30.8 ± 0.9  64.6 ± 2.2
O=C(O)C(CS)c1ccccc1 >> O=C(O)[C@@H]1CS[C@@H]2C=CC=C[C@H]21  21.2 ± 0.9  71.7 ± 2.2
O=C(O)C(CS)c1ccccc1 >> O=C=O.SCCc1ccccc1  -4.8 ± 0.8  76.5 ± 0.8
C[Si](C)(C)C(CCC(=O)O)C(=O)O >> C[Si](C)(C)O.O=C=CCCC(=O)O  15.5 ± 0.9  57.8 ± 0.9
C[Si](C)(C)C(CCC(=O)O)C(=O)O >> C[Si](C)(C)CCCC(=O)O.O=C=O  -1.6 ± 0.9  73.3 ± 0.9
C[Si](C)(C)C(CCC(=O)O)C(=O)O >> C.C[Si](C)=C(CCC(=O)O)C(=O)O  44.6 ± 0.9  77.5 ± 0.9
C[Si](C)(C)C(CCC(=O)O)C(=O)O >> CCC(C(=O)O)[Si](C)(C)C.O=C=O  -4.5 ± 0.9  77.7 ± 0.9
C[Si](C)(C)C(CCC(=O)O)C(=O)O >> C=CC(=O)O.C[Si](C)(C)CC(=O)O  23.3 ± 0.9  97.2 ± 0.9
C[Si](C)(C)C(CCC(=O)O)C(=O)O >> C[Si](C)(C)C(O)CCC(=O)O.[C-]#[O+]  31.8 ± 0.9  107.8 ± 0.9
CC(=O)C(C[SiH3])C(=O)O >> C/C(O)=C\C[SiH3].O=C=O  3.5 ± 0.6  25.8 ± 0.6
CC(=O)C(C[SiH3])C(=O)O >> C/C(O)=C/C[SiH3].O=C=O  2.1 ± 0.6  28.9 ± 0.6
CC(=O)C(C[SiH3])C(=O)O >> CC(=O)C1C[SiH2]OC1=O.[H][H]  -9.2 ± 0.6  47.5 ± 0.6
CC(=O)C(C[SiH3])C(=O)O >> CC(=O)[C@@H]1C[SiH2]O[C@@H]1O  -21.1 ± 0.6  49.7 ± 0.6
CC(=O)C(C[SiH3])C(=O)O >> C/C(O)=C(\C[SiH3])C(=O)O  -3.7 ± 0.6  59.7 ± 0.6
CC(=O)C(C[SiH3])C(=O)O >> CC(=O)C(C)C(=O)O[SiH3]  -22.5 ± 0.6  64.7 ± 0.6
CC(=O)C(C[SiH3])C(=O)O >> C=C(O)C(C[SiH3])C(=O)O  9.2 ± 0.6  70.5 ± 0.7
CC(=O)C(C[SiH3])C(=O)O >> CC(=O)CC[SiH3].O=C=O  -7.3 ± 0.6  75.1 ± 0.6